[R]C=CC=O with phosphine (addition): computed barriers for 7 substituents R (electronic energies, gas phase; relative to separate molecules; lowest routes found; machine-learned potential, ±0.6 kcal/mol)

R = methylsulfonyl: CS(=O)(=O)/C=C\C=O.P → CS(=O)(=O)/C=C\C(O)P

barrier, reaction energy (kcal/mol)
R = acetoxy, 42.8, -9.8
R = cyanomethyl, 43.4, -10.3
R = methylsulfonyl, 46.5, -15.4
R = chloromethyl, 42.7, -11.2
R = trimethylsilyl, 42.5, -10.3
R = H, 45.0, -9.9
R = ethyl, 44.9, -9.3